Calculated start, saddle point and product (gas phase, electronic energies; machine-learned potential, ±6 kJ/mol)

Cc1nocc1OC#N → C=C1[N-]OC=C1OC#[NH+] (hydrogen shift)

Start (Å)
C 1.43 -0.86 -0.53
C 0.70 0.23 0.16
N 1.28 1.00 1.05
O 0.32 1.91 1.48
C -0.83 1.68 0.85
C -0.65 0.64 0.01
O -1.60 0.14 -0.88
C -1.77 -1.15 -0.83
N -1.94 -2.29 -0.82
H 1.38 -0.73 -1.61
H 1.00 -1.83 -0.29
H 2.47 -0.84 -0.23
H -1.66 2.31 1.08

Saddle point (Å), 323 kJ/mol above the start
C 1.62 -0.56 -0.68
C 0.86 0.34 0.08
N 1.38 0.96 1.14
O 0.37 1.77 1.64
C -0.74 1.63 0.89
C -0.50 0.76 -0.11
O -1.37 0.38 -1.10
C -1.69 -0.96 -1.13
N -1.25 -1.89 -0.51
H 1.21 -1.01 -1.57
H -0.82 -2.64 -0.02
H 2.64 -0.78 -0.39
H -1.60 2.21 1.17

Product (Å), 263 kJ/mol from the start
C 1.73 -0.47 -0.68
C 0.94 0.40 0.07
N 1.44 1.11 1.08
O 0.40 1.88 1.59
C -0.72 1.62 0.89
C -0.46 0.71 -0.07
O -1.34 0.25 -1.03
C -1.64 -1.05 -1.00
N -1.17 -1.93 -0.26
H 1.31 -1.04 -1.49
H -1.53 -2.87 -0.40
H 2.78 -0.57 -0.44
H -1.61 2.15 1.18

Changing bonds at start, saddle and product (Å; atoms numbered as listed): C1–H11 1.09, 3.28, 4.06; N9–H11 3.02, 0.99, 1.01


C=C[C@](C=O)(SC)[C@](C)(O)Cl → C=CC(C=O)(SC)C(C)=O.Cl (loss of hydrogen chloride)

Start (Å)
C -0.96 2.85 0.26
C -0.70 1.81 -0.54
C -0.21 0.48 -0.03
C -0.92 0.16 1.29
O -0.37 0.08 2.36
S 1.58 0.79 0.18
C 2.31 -0.74 0.81
C -0.52 -0.65 -1.06
C -0.46 -2.06 -0.50
O 0.28 -0.54 -2.19
Cl -2.25 -0.43 -1.60
H -1.29 3.79 -0.14
H -0.83 2.78 1.34
H -0.82 1.90 -1.61
H -2.00 0.02 1.18
H 2.44 -1.49 0.04
H 1.73 -1.12 1.65
H 3.29 -0.43 1.18
H -1.18 -2.21 0.30
H 0.54 -2.28 -0.14
H -0.69 -2.75 -1.31
H 1.01 0.06 -1.96

Saddle point (Å), 122 kJ/mol above the start
C -0.58 2.87 0.31
C -0.50 1.85 -0.54
C -0.16 0.45 -0.06
C -1.13 0.09 1.07
O -0.82 0.02 2.23
S 1.62 0.52 0.42
C 1.99 -0.91 1.46
C -0.02 -0.58 -1.11
C 0.11 -2.02 -0.77
O 0.14 -0.29 -2.36
Cl -2.55 -0.09 -1.91
H -0.85 3.85 -0.04
H -0.39 2.75 1.37
H -0.72 1.98 -1.58
H -2.16 -0.06 0.70
H 2.19 -1.80 0.88
H 1.21 -1.06 2.20
H 2.91 -0.61 1.97
H 0.04 -2.21 0.29
H 1.05 -2.41 -1.17
H -0.71 -2.51 -1.30
H -0.73 0.19 -2.59

Product (Å), 10 kJ/mol from the start
C -0.55 2.84 0.29
C -0.32 1.80 -0.51
C 0.07 0.44 0.03
C -0.91 0.10 1.15
O -0.63 0.03 2.32
S 1.80 0.60 0.56
C 2.21 -0.92 1.45
C -0.03 -0.63 -1.07
C 0.10 -2.08 -0.68
O -0.22 -0.33 -2.23
Cl -3.31 0.48 -2.62
H -0.82 3.80 -0.13
H -0.46 2.77 1.37
H -0.39 1.88 -1.58
H -1.94 -0.05 0.79
H 2.37 -1.76 0.78
H 1.46 -1.15 2.20
H 3.14 -0.69 1.95
H -0.03 -2.24 0.39
H 1.09 -2.43 -0.96
H -0.62 -2.65 -1.24
H -2.06 0.24 -2.77

Bond lengths, start to saddle to product (Å; atoms in order): C8–Cl11 1.83, 2.70, 3.79; O10–H22 0.97, 1.02, 2.00; Cl11–H22 3.32, 1.96, 1.28